Calculated barriers for different R in [R]c1cc(=O)cco1 ([1,3] hydrogen shift) (gas phase, no zero-point energy; closed-shell steps only; lowest routes found)

R = bromo: O=c1ccoc(Br)c1 → OC1=C=COC(Br)=C1

| R | barrier (kcal/mol) | reaction energy (kcal/mol) |
|---|---|---|
| tert-butyl | 63.8 ± 0.4 | 44.9 ± 0.4 |
| ethyl | 63.8 ± 0.4 | 45.0 ± 0.4 |
| isopropenyl | 65.4 ± 0.4 | 45.1 ± 0.4 |
| acetoxy | 64.0 ± 0.4 | 45.2 ± 0.4 |
| dimethylamino | 61.2 ± 0.7 | 42.5 ± 0.7 |
| fluoro | 63.6 ± 0.6 | 44.8 ± 0.6 |
| dihydroxyboryl | 64.8 ± 0.7 | 45.5 ± 0.7 |
| fluoromethyl | 65.0 ± 0.6 | 45.1 ± 0.6 |
| H | 64.2 ± 0.3 | 45.4 ± 0.3 |
| bromo | 64.2 ± 0.6 | 45.1 ± 0.6 |
| dimethylphosphino | 64.3 ± 0.7 | 45.2 ± 0.7 |
| difluoromethyl | 64.7 ± 0.7 | 45.7 ± 0.7 |